Lowest calculated barriers found (gas phase, no zero-point energy; products apart; closed-shell steps only; from a machine-learned potential)

**C=C(C)C(C)(N)OC(C)(C)O**

| product | reaction energy (kcal/mol) | barrier (kcal/mol) | kind |
|---|---|---|---|
| C=C(C)C(C)=N.CC(C)(O)O | +4.7 ± 0.8 | 41.4 ± 0.8 |  |
| C=C(C)C(C)(N)O.CC(C)=O | +5.5 ± 0.8 | 43.7 ± 0.8 | loss of acetone |
| CC(C)(O)OC1(C)NC1(C)C | +3.9 ± 0.8 | 80.6 ± 2.1 |  |
| C=C(C)C(=C)OC(C)(C)O.N | +14.2 ± 0.8 | 81.4 ± 0.8 | loss of ammonia |
| C=CC.CC(=N)OC(C)(C)O | +4.2 ± 0.8 | 86.7 ± 0.8 | loss of propene |
| C.C=C(C)C(=N)OC(C)(C)O | -0.7 ± 0.8 | 94.2 ± 0.8 | loss of methane |

* * *

**C=CC(Cl)(CO)C(=C)C**

| product | reaction energy (kcal/mol) | barrier (kcal/mol) | kind |
|---|---|---|---|
| C=C(C)/C(Cl)=C/C.C=O | +13.9 ± 0.6 | 44.6 ± 0.6 | loss of formaldehyde |
| CC1(Cl)CCC=C1CO | -21.8 ± 0.6 | 45.4 ± 0.8 |  |
| C=C/C(=C/O)C(=C)C.Cl | +11.6 ± 0.6 | 53.1 ± 0.6 | loss of hydrogen chloride |
| C=C(C)[C@@]1(Cl)CO[C@@H]1C | +5.3 ± 0.6 | 71.3 ± 0.6 |  |
| C=C(C)C1(Cl)CCOC1 | -9.6 ± 0.6 | 74.5 ± 0.6 |  |
| C=C[C@@]1(Cl)COC[C@H]1C | -7.8 ± 0.6 | 76.9 ± 0.6 |  |
| C=CC(Cl)C(=C)C.C=O | +20.0 ± 0.6 | 95.8 ± 0.6 | loss of formaldehyde |

* * *

**CC(=C=C=O)[C@@]1(S)C[C@H]1F**

| product | reaction energy (kcal/mol) | barrier (kcal/mol) | kind |
|---|---|---|---|
| CC(=C=C=O)C(=S)C(C)F | -12.8 ± 0.7 | 62.4 ± 0.7 |  |
| CC#CC=O.FC1C=C1S | +41.2 ± 0.7 | 70.1 ± 0.7 |  |

* * *

**C[C@@]12CC[C@@](F)(C1)O2**

| product | reaction energy (kcal/mol) | barrier (kcal/mol) | kind |
|---|---|---|---|
| C=C(C)CCC(=O)F | -19.9 ± 0.6 | 40.3 ± 0.6 |  |
| C=C(F)CCC(C)=O | -7.7 ± 0.6 | 53.7 ± 0.6 |  |
| CC1(O)C=C(F)CC1 | -10.1 ± 0.6 | 77.4 ± 0.6 |  |